Loss of ethanol: 5 computed examples (electronic energies, gas phase; products apart; closed-shell steps only; ±0.5 kcal/mol)

reaction energy, barrier in kcal/mol
CCOC1(C)CCC=C1C → C=C1CCC=C1C.CCO: +15, 64
CCOC(NC)OCC → CCO.CCO/C=N/C: +10, 55
CCN(CN)CO → C=NCN.CCO: +21, 98
CCO/C(O)=C/Br → CCO.O=C=CBr: +22, 48
CCOC(NC)OCC → CCO.CCO/C=N\C: +14, 48